Calculated reaction energies (gas phase, no zero-point energy; products apart; ±0.7 kcal/mol)

From C/C=C(/C)N(C#N)C(C)Br

| product | reaction energy (kcal/mol) |
|---|---|
| C=CBr.CC/C(C)=N/C#N | 17 |